Calculated reactions, lowest barriers found (gas phase, no zero-point energy; products apart; ±0.7 kcal/mol)

C=C=CC(=S)OC1=CCN1
1. C=C(C=C=S)C1CNC1=O; activation energy 21.1 kcal/mol, ΔE -44.4 kcal/mol  ([3,3] sigmatropic shift)
2. C=C1C=C([S-])OC2=CC[NH+]12; activation energy 25.9 kcal/mol, ΔE 3.5 kcal/mol  (ring closure (ring of 6))
3. C=C[C@@H]1C(=S)OC2=NC[C@@H]21; activation energy 46.8 kcal/mol, ΔE -20.8 kcal/mol
4. C=C=C=C=S.O=C1CCN1; activation energy 47.5 kcal/mol, ΔE -3.5 kcal/mol
5. C=C=CC(=S)O[C@@H]1[C@H]2CN21; activation energy 72.7 kcal/mol, ΔE 14.6 kcal/mol